Isomers by computed energy, kcal/mol (electronic energies, gas phase; best shapes found; machine-learned potential, ±0.5 kcal/mol)

C/C(N)=C/CN[SiH](O)F  0.0
C[C@@H](N)[C@@H]1CNO[Si@@H]1F  57.9
C/C(N)=C/CNO[SiH2]F  68.7

C=C(N)C(=O)[SiH](C)C  0.0
C=C(N)[C@@]1(O)C[Si@H]1C  31.4
C=C1NC1(O)[SiH](C)C  34.4

C1=NOSCO1  0.0
C1OC2SN2O1  5.2
[O-][N+]1=COCS1  10.4
[O-]/[NH+]=C1/OCS1  14.7
O=NC1OCS1  18.4

NC1(C(=O)O)CC1  0.0
NC1=C(O)OCC1  14.5
NC(=C=O)CCO  27.6
CCOC(O)=C=N  48.2